Computed reactions, easiest found (gas phase, electronic energies; products apart; ±0.6 kcal/mol)

From CB[C@H](OC)[C@H](S)Cl

| product | reaction energy (kcal/mol) | barrier (kcal/mol) |
|---|---|---|
| CBC(C=S)OC.Cl | 14.8 | 39.2 |
| CBCOC.S=CCl | 21.7 | 78.4 |